Easiest computed reactions found for C=CCC#N, by partner (gas phase, electronic energies; relative to separate molecules; closed-shell steps only; machine-learned potential, ±0.7 kcal/mol)

| partner | products | barrier (kcal/mol) | reaction energy (kcal/mol) |
|---|---|---|---|
| formaldehyde oxide | N#CCC1CCOO1 | -4 | -67 |
| methylborane | CBCCCC#N | -3 | -35 |
| ozone | N#CCC1COOO1 | 4 | -55 |
| furan | N#CC[C@H]1C[C@@H]2C=C[C@H]1O2 | 25 | -15 |
| cyclopentadiene | C=CCC1=N[C@H]2C=C[C@@H]1C2 | 28 | -2 |
| 1-methoxybutadiene | CO/C=C\C(C)C/C=C/C#N | 31 | -25 |
| pyridine | N#CC[C@H]1C[C@@H]2C=C[C@H]1C=N2 | 32 | -7 |
| hydrazine | CC(CC#N)NN | 50 | -25 |
| water | C=CCC(=N)O | 56 | -9 |